Computed reactions, easiest found (gas phase, no zero-point energy; relative to separate molecules; products apart, ions in contact; closed-shell steps only; machine-learned potential)

**CC(Cl)OC(O)=C=CN**
- CC(O)Cl.NC=C=C=O: activation energy 32.4 ± 0.6 kcal/mol; reaction energy -1.0 ± 0.6 kcal/mol
- CC=O.NC(Cl)C#CO: activation energy 39.3 ± 0.6 kcal/mol; reaction energy 28.2 ± 0.6 kcal/mol  (loss of acetaldehyde)
- C=CCl.N/C=C/C(=O)O: activation energy 42.1 ± 0.7 kcal/mol; reaction energy -25.6 ± 0.6 kcal/mol
- CC(O)Cl.N=CC#CO: activation energy 45.4 ± 0.6 kcal/mol; reaction energy 26.3 ± 0.6 kcal/mol
- CC(=O)Cl.NCC#CO: activation energy 46.4 ± 0.6 kcal/mol; reaction energy 15.4 ± 0.6 kcal/mol

* * *

**C=C1CC[C@H](O)O[C@@H]1Br**
- C=C(CCC=O)C(O)Br: activation energy 48.4 ± 0.6 kcal/mol; reaction energy 6.1 ± 0.6 kcal/mol
- C/C(=C/Br)CCC(=O)O: activation energy 66.6 ± 0.6 kcal/mol; reaction energy -16.2 ± 0.6 kcal/mol
- C[C@@]12CC[C@@H](O[C@@H]1Br)O2: activation energy 67.4 ± 0.7 kcal/mol; reaction energy -6.2 ± 0.6 kcal/mol
- C=C(CC)C(Br)OC=O: activation energy 90.9 ± 0.6 kcal/mol; reaction energy 0.8 ± 0.6 kcal/mol

* * *

**CSC1=C(F)P1**
- CSC#CPF: activation energy 53.2 ± 2.0 kcal/mol; reaction energy -31.8 ± 0.4 kcal/mol
- CPC(F)=C=S: activation energy 60.0 ± 0.4 kcal/mol; reaction energy -14.1 ± 0.4 kcal/mol
- CSC1P=C1F: activation energy 65.6 ± 0.6 kcal/mol; reaction energy -6.3 ± 0.4 kcal/mol  ([1,3] hydrogen shift)
- C.FC1=PC1=S: activation energy 67.0 ± 0.5 kcal/mol; reaction energy 1.5 ± 0.4 kcal/mol  (loss of methane)

* * *

**CC(NF)ON.O=C1NCCS1**
- CC(ON)N(F)C(=O)NCCS: activation energy 45.9 ± 0.9 kcal/mol; reaction energy -1.8 ± 0.8 kcal/mol

* * *

**CC(=O)/[O+]=C(C)/C=C\CCl**
- CC(=O)[OH+]/C(C)=C\C=C\Cl: activation energy 37.1 ± 0.7 kcal/mol; reaction energy 21.0 ± 0.7 kcal/mol  ([1,5] hydrogen shift)

* * *

**C=C1C(CO)=C=NC1F**
- C=C1[C@H](F)N=C[C@@]12CO2: activation energy 27.4 ± 2.1 kcal/mol; reaction energy -48.3 ± 2.1 kcal/mol
- CC1=C(C[O-])C#[N+]C1F: activation energy 36.7 ± 2.1 kcal/mol; reaction energy 21.6 ± 2.1 kcal/mol  ([1,5] hydrogen shift)
- [C-]#[N+]C(F)C(C)=C=CO: activation energy 45.9 ± 2.1 kcal/mol; reaction energy -29.7 ± 2.1 kcal/mol
- CC1=C(F)N=C=C1CO: activation energy 65.9 ± 2.1 kcal/mol; reaction energy -4.6 ± 2.1 kcal/mol  ([1,3] hydrogen shift)
- C=C1C#CNC1F.C=O: activation energy 70.9 ± 2.1 kcal/mol; reaction energy 48.4 ± 2.1 kcal/mol  (loss of formaldehyde)

* * *

**C[C@@]1(O)O[C@H](CN)C[C@]1(C)S**
- CC(=O)[C@@](C)(S)C[C@H](O)CN: activation energy 44.7 ± 0.8 kcal/mol; reaction energy 8.6 ± 0.8 kcal/mol
- CC1=C[C@@H](CN)O[C@@]1(C)O.S: activation energy 67.3 ± 0.8 kcal/mol; reaction energy 22.6 ± 0.8 kcal/mol  (loss of hydrogen sulfide)
- C=C(O)[C@@](C)(S)C[C@H](O)CN: activation energy 74.2 ± 0.8 kcal/mol; reaction energy 21.7 ± 0.8 kcal/mol
- C=C1C[C@@H](CN)O[C@@]1(C)O.S: activation energy 76.0 ± 0.9 kcal/mol; reaction energy 27.2 ± 0.8 kcal/mol  (loss of hydrogen sulfide)
- CC(=S)[C@](C)(O)O[C@@H](C)CN: activation energy 76.7 ± 0.8 kcal/mol; reaction energy 19.5 ± 0.8 kcal/mol
- C.C[C@]1(S)C[C@@H](CN)OC1=O: activation energy 85.1 ± 0.8 kcal/mol; reaction energy 3.0 ± 0.8 kcal/mol  (loss of methane)
- CC(=S)CC(O)CN.C[C]O: activation energy 89.0 ± 0.8 kcal/mol; reaction energy 83.6 ± 0.8 kcal/mol

* * *

**COC(=O)C(Cl)C[O-]**
- COC(=O)C1CO1.[Cl-]: activation energy 2.2 ± 0.6 kcal/mol; reaction energy -16.8 ± 0.6 kcal/mol  (loss of chloride)
- C=O.CO/C([O-])=C/Cl: activation energy 9.0 ± 0.6 kcal/mol; reaction energy 8.5 ± 0.6 kcal/mol  (dissociation)
- CO/C([O-])=C(\Cl)CO: activation energy 27.9 ± 0.6 kcal/mol; reaction energy -7.1 ± 0.6 kcal/mol  ([1,3] hydrogen shift)
- COCC(Cl)C(=O)[O-]: activation energy 50.5 ± 0.6 kcal/mol; reaction energy -27.6 ± 0.6 kcal/mol  ([1,5] shift of a group)

* * *

**CSOCC(C)Cl**
- C=S.CC(Cl)CO: activation energy 55.6 ± 0.5 kcal/mol; reaction energy 9.9 ± 0.5 kcal/mol
- C/C=C/OSC.Cl: activation energy 58.2 ± 0.5 kcal/mol; reaction energy 18.6 ± 0.5 kcal/mol  (loss of hydrogen chloride)
- C=CCOSC.Cl: activation energy 59.0 ± 0.5 kcal/mol; reaction energy 22.6 ± 0.5 kcal/mol  (loss of hydrogen chloride)
- CSOCCCCl: activation energy 77.2 ± 0.5 kcal/mol; reaction energy 2.6 ± 0.5 kcal/mol

* * *

**C=CC[C@H](Cl)[C@H](C)OC**
- C=CC/C=C(\C)OC.Cl: activation energy 62.4 ± 0.6 kcal/mol; reaction energy 15.3 ± 0.6 kcal/mol  (loss of hydrogen chloride)
- C=CCC(Cl)C=C.CO: activation energy 71.8 ± 0.6 kcal/mol; reaction energy 19.2 ± 0.6 kcal/mol  (loss of methanol)
- CO[C@H]1C[C@H](C)C[C@@H]1Cl: activation energy 75.9 ± 2.1 kcal/mol; reaction energy -17.3 ± 0.6 kcal/mol
- C#C.CO[C@@H](C)[C@H](C)Cl: activation energy 118.2 ± 2.1 kcal/mol; reaction energy 37.2 ± 0.6 kcal/mol  (loss of acetylene)

* * *

**C=C/N=C(\C)CF**
- C=C(CF)/N=C\C: activation energy 40.4 ± 0.5 kcal/mol; reaction energy 1.6 ± 0.5 kcal/mol  ([1,5] hydrogen shift)
- FCC1CCC=N1: activation energy 73.4 ± 0.5 kcal/mol; reaction energy -16.9 ± 0.5 kcal/mol

* * *

**CN(N)C(C)(C)NN**
- CC(C)=NN.CNN: activation energy 54.9 ± 0.6 kcal/mol; reaction energy 10.9 ± 0.6 kcal/mol
- C=C(C)NN.CNN: activation energy 67.9 ± 0.6 kcal/mol; reaction energy 22.7 ± 0.6 kcal/mol
- C=NC(C)(C)NN.N: activation energy 74.0 ± 0.6 kcal/mol; reaction energy -6.9 ± 0.6 kcal/mol  (loss of ammonia)
- C.C/C(=N\N)N(C)N: activation energy 103.1 ± 0.6 kcal/mol; reaction energy 5.6 ± 0.6 kcal/mol  (loss of methane)